Calculated start, saddle point and product (gas phase, no zero-point energy; ±0.03 eV)

CC(C=S)/N=C(/F)CS → CC1=NC(F)(CS)SC1

17
reactant, positions in Å
C -0.107 2.082 1.223
C 0.086 0.887 0.292
C 1.490 0.896 -0.256
S 2.485 -0.359 -0.427
N -0.226 -0.318 1.023
C -0.705 -1.323 0.451
F -0.989 -2.379 1.223
C -1.059 -1.586 -0.976
S -0.145 -2.984 -1.686
H -1.135 2.103 1.580
H 0.104 3.016 0.705
H 0.553 1.989 2.084
H -0.566 1.032 -0.579
H 1.822 1.887 -0.563
H -0.911 -0.697 -1.582
H -2.108 -1.877 -1.030
H 1.070 -2.481 -1.431

17
transition state, 1.58 eV above the reactant
C -0.356 2.117 1.166
C 0.243 0.859 0.622
C 1.367 0.905 -0.289
S 2.258 -0.413 -0.893
N -0.210 -0.298 1.123
C -0.561 -1.368 0.563
F -0.760 -2.410 1.353
C -0.963 -1.614 -0.851
S -0.178 -3.063 -1.592
H -1.443 2.079 1.141
H -0.004 2.984 0.613
H -0.048 2.212 2.206
H 0.291 1.037 -0.863
H 1.781 1.911 -0.359
H -0.767 -0.729 -1.452
H -2.035 -1.819 -0.856
H 1.043 -2.502 -1.578

17
product, -1.09 eV relative to the reactant
C -0.576 2.307 1.160
C -0.039 1.014 0.645
C 1.384 0.950 0.156
S 1.572 -0.701 -0.533
N -0.754 -0.037 0.612
C -0.074 -1.196 0.101
F 0.077 -2.075 1.151
C -0.924 -1.875 -0.958
S -0.129 -3.286 -1.756
H -1.597 2.176 1.503
H -0.549 3.062 0.374
H 0.041 2.673 1.982
H 1.565 1.706 -0.607
H 2.072 1.128 0.984
H -1.221 -1.140 -1.701
H -1.818 -2.254 -0.466
H 0.627 -2.567 -2.593

Bond lengths, start to saddle to product (Å; atoms in order): C2-H13 1.10, 1.50, 2.15; C3-H13 2.09, 1.23, 1.09; S4-C6 3.45, 3.31, 1.83